Isomers, calculated energies in kcal/mol (gas phase, electronic energies; best shapes found; machine-learned potential, ±0.6 kcal/mol)

isomer,energy
CC(C=O)N(C)C(N)=O,0.0
CNC(C)(C=O)C(N)=O,4.4
CNC(C)(C=O)C(=N)O,18.6
C/C(=C/O)N(C)C(=N)O,18.8
CN1[C@](N)(O)[C@@]1(C)C=O,37.7
CC(=C\[O-])/[N+](C)=C(\N)O,45.3
CN1[C@@]2(O)N[C@H](O)[C@@]12C,55.8

isomer,energy
C=CC1=CSP(C)(=O)C1C,0.0
C=C1OP(C)[C@H](C)[C@@H]1C=S,38.4
C=C=C(C=S)C(C)P(C)O,55.4
C#C/C(=C\S)C(C)P(C)O,58.3